Calculated reaction path (gas phase, no zero-point energy; from a machine-learned potential, ±2 kJ/mol)

C[C@]12CC[C@H](NC1)SC2 → CC1(CS)CCC=NC1

Reactant (Å):
C -1.0 -1.7 -0.8
C -0.2 -0.6 -0.2
C -1.0 0.2 0.8
C -0.4 1.5 1.1
C 1.1 1.5 0.6
N 1.1 1.4 -0.8
C 0.2 0.4 -1.3
S 1.9 0.1 1.4
C 1.0 -1.2 0.5
H -1.9 -1.3 -1.4
H -0.4 -2.3 -1.5
H -1.4 -2.4 -0.1
H -1.1 -0.4 1.7
H -2.0 0.3 0.4
H -0.9 2.3 0.5
H -0.4 1.8 2.2
H 1.6 2.4 1.0
H 2.1 1.2 -1.1
H -0.7 0.8 -1.7
H 0.7 -0.2 -2.1
H 0.7 -2.0 1.1
H 1.7 -1.6 -0.3

Transition state (Å), 174 kJ/mol above it:
C 1.9 1.0 -0.0
C 0.5 0.5 -0.0
C 0.1 -0.0 1.4
C -0.5 -1.5 1.3
C -1.4 -1.5 0.2
N -1.0 -1.2 -1.0
C 0.4 -0.6 -1.1
S -2.2 1.3 -0.7
C -0.5 1.7 -0.4
H 2.6 0.2 0.2
H 2.2 1.4 -1.0
H 2.0 1.8 0.7
H -0.6 0.6 1.8
H 1.0 -0.1 2.0
H -1.1 -1.7 2.3
H 0.3 -2.2 1.2
H -2.5 -1.7 0.2
H -1.7 -0.8 -1.6
H 1.1 -1.4 -0.9
H 0.5 -0.3 -2.1
H -0.4 2.4 0.3
H -0.1 2.1 -1.4

Product (Å), at 54 kJ/mol:
C 1.9 0.7 0.0
C 0.4 0.5 -0.1
C -0.1 0.0 1.3
C -0.3 -1.5 1.4
C -1.2 -1.9 0.2
N -1.0 -1.5 -0.9
C 0.2 -0.7 -1.1
S -2.1 1.7 -0.8
C -0.3 1.8 -0.5
H 2.4 -0.1 0.5
H 2.3 0.9 -1.0
H 2.1 1.6 0.7
H -1.1 0.5 1.5
H 0.5 0.4 2.1
H -0.8 -1.8 2.3
H 0.6 -2.0 1.3
H -2.1 -2.5 0.4
H -2.1 0.6 -1.5
H 1.0 -1.3 -1.0
H 0.2 -0.2 -2.1
H -0.1 2.6 0.2
H 0.2 2.1 -1.5

Changing bonds at start, saddle and product (Å; atoms numbered as listed): C5-S8 1.84, 3.01, 3.85; N6-H18 1.01, 1.03, 2.43; S8-H18 2.80, 2.39, 1.34


COCCC(N)N → COCCC=N.N (loss of ammonia)

Reactant (Å):
C 2.6 0.3 1.0
O 1.4 0.5 0.3
C 0.3 0.4 1.1
C -1.0 0.6 0.3
C -1.2 -0.6 -0.6
N -2.6 -0.5 -1.0
N -0.4 -0.4 -1.8
H 3.5 0.4 0.3
H 2.7 1.1 1.8
H 2.7 -0.6 1.5
H 0.4 1.2 1.9
H 0.3 -0.6 1.7
H -0.9 1.5 -0.2
H -1.8 0.6 1.0
H -1.1 -1.5 -0.1
H -2.8 0.3 -1.6
H -2.9 -1.3 -1.6
H -0.4 -1.3 -2.4
H 0.6 -0.3 -1.5

Transition state (Å), 230 kJ/mol above it:
C 2.6 0.4 0.8
O 1.3 0.5 0.2
C 0.3 0.3 1.2
C -1.0 0.5 0.6
C -1.5 -0.6 -0.5
N -2.7 -0.2 -1.1
N -0.5 -0.4 -1.7
H 3.3 0.6 0.0
H 2.8 1.1 1.6
H 2.8 -0.6 1.2
H 0.4 1.0 2.0
H 0.4 -0.7 1.6
H -1.1 1.4 0.1
H -1.8 0.4 1.4
H -1.4 -1.6 -0.1
H -1.5 -0.0 -2.1
H -3.2 -1.1 -1.4
H -0.3 -1.3 -2.1
H 0.4 0.1 -1.5

Product (Å), at 40 kJ/mol:
C 2.2 -0.1 0.9
O 0.9 0.3 0.4
C -0.1 0.4 1.4
C -1.4 0.8 0.7
C -1.9 -0.3 -0.1
N -2.9 -1.0 0.3
N 0.5 -0.3 -2.7
H 2.9 -0.2 0.1
H 2.5 0.6 1.6
H 2.1 -1.1 1.4
H 0.3 1.2 2.1
H -0.1 -0.5 1.9
H -1.2 1.7 0.1
H -2.1 1.0 1.5
H -1.4 -0.5 -1.1
H 0.6 0.5 -3.2
H -3.2 -1.7 -0.4
H 1.1 -1.0 -3.0
H 0.8 -0.1 -1.7

Bond lengths, start to saddle to product (Å; atoms in order): C5-N7 1.46, 1.57, 3.53; N6-H16 1.01, 1.54, 5.23; N7-H16 2.54, 1.18, 1.01


CC1(Br)N=NON1 → C/C(Br)=[NH+]/[O-].N#N (retro-[3+2] cycloaddition)

Reactant (Å):
C 1.2 -0.7 0.1
C -0.1 0.1 0.4
Br -0.4 0.3 2.3
N 0.1 1.5 -0.1
N -1.0 1.9 -0.7
O -1.9 0.8 -0.6
N -1.2 -0.4 -0.3
H 1.1 -1.7 0.6
H 1.4 -0.7 -0.9
H 2.0 -0.2 0.6
H -0.9 -0.7 -1.2

Transition state (Å), 8 kJ/mol above it:
C 1.2 -0.7 0.2
C -0.1 0.1 0.4
Br -0.4 0.4 2.2
N 0.1 1.6 -0.2
N -0.9 2.0 -0.6
O -2.0 0.7 -0.5
N -1.2 -0.3 -0.3
H 1.1 -1.7 0.6
H 1.4 -0.8 -0.9
H 2.0 -0.2 0.6
H -0.9 -0.7 -1.3

Product (Å), at -195 kJ/mol:
C 1.1 -1.1 0.3
C -0.2 -0.4 0.5
Br -0.6 0.3 2.2
N 0.3 2.6 -0.5
N -0.6 3.3 -0.6
O -2.2 0.3 -0.4
N -1.1 -0.3 -0.5
H 1.2 -1.9 0.9
H 1.2 -1.4 -0.8
H 1.9 -0.4 0.4
H -0.8 -0.6 -1.4

Bond lengths, start to saddle to product (Å; atoms in order): C2-N4 1.49, 1.58, 3.23; N5-O6 1.44, 1.74, 3.41